Calculated relative energies of isomers, kJ/mol (gas phase, no zero-point energy; best shapes found)

NC1(Cl)C(=O)C(=S)N=C1CBr < O=C1C(=S)N[C@@]2(CBr)N[C@@]12Cl < NSC1=NC(CBr)=C(Cl)C1=O < NC1(Cl)C(=[OH+])C([S-])=N/C1=C/Br
0, 32 ± 3, 34 ± 3, 153 ± 9

COC(C)N(OC)C(C)=O < CON1[C@@H](C)OC[C@]1(C)O < C=C(O)N(OC)C(C)OC
0, 15 ± 3, 92 ± 3